Calculated start, saddle point and product (gas phase, electronic energies; ±0.6 kcal/mol)

CC(C)(C=O)C1CC1 → C=CCC(C)(C)C=O

20
reactant, positions in Å
C 0.016 -1.411 0.764
C -0.379 0.037 0.525
C -1.899 0.156 0.384
C 0.049 0.897 1.696
O 0.647 0.506 2.668
C 0.274 0.670 -0.697
C 0.734 -0.145 -1.874
C 1.743 0.524 -0.980
H -0.373 -1.741 1.725
H 1.097 -1.540 0.795
H -0.396 -2.052 -0.013
H -2.209 1.201 0.327
H -2.407 -0.307 1.231
H -2.222 -0.343 -0.528
H -0.224 1.967 1.599
H -0.144 1.638 -0.948
H 0.577 0.264 -2.860
H 0.651 -1.219 -1.808
H 2.321 -0.108 -0.323
H 2.270 1.385 -1.359

20
transition state, 69.5 kcal/mol above the reactant
C -0.070 -1.534 1.026
C -0.494 -0.111 0.677
C -1.984 0.097 0.938
C 0.281 0.895 1.513
O 1.295 0.656 2.122
C -0.192 0.232 -0.758
C 1.621 0.344 -2.618
C 1.186 0.243 -1.269
H -0.276 -1.745 2.076
H 0.995 -1.680 0.864
H -0.620 -2.243 0.409
H -2.272 1.135 0.761
H -2.238 -0.162 1.965
H -2.569 -0.535 0.270
H -0.131 1.923 1.476
H -0.969 0.665 -1.375
H 2.677 0.370 -2.824
H 0.936 0.625 -3.405
H 1.922 -0.142 -0.568
H 1.025 1.350 -0.956

20
product, -6.3 kcal/mol relative to the reactant
C -0.146 -1.446 0.642
C -0.390 0.054 0.632
C -1.841 0.373 1.002
C 0.489 0.753 1.643
O 1.284 0.215 2.372
C -0.089 0.671 -0.750
C 1.591 -0.216 -2.374
C 1.303 0.419 -1.240
H -0.393 -1.868 1.614
H 0.896 -1.677 0.430
H -0.766 -1.926 -0.116
H -2.021 1.449 1.013
H -2.089 -0.028 1.984
H -2.513 -0.075 0.270
H 0.350 1.853 1.682
H -0.810 0.270 -1.467
H 2.612 -0.373 -2.690
H 0.807 -0.593 -3.019
H 2.114 0.777 -0.615
H -0.267 1.750 -0.689

Changing bonds at start, saddle and product (Å; atoms numbered as listed): C6–C7 1.50, 2.60, 2.50; C8–H20 1.08, 1.16, 2.13; C6–H20 2.22, 1.66, 1.10


C/C=C(O)\N=N/CO → C=C/C(O)=N\NCO ([1,5] hydrogen shift)

16
reactant, positions in Å
C -1.096 -1.528 -0.402
C -0.405 -0.601 -1.349
C -0.136 0.686 -1.122
O 0.458 1.470 -2.060
N -0.576 1.465 -0.009
N -0.210 1.227 1.156
C 0.762 0.162 1.453
O 1.619 0.638 2.449
H -1.618 -0.990 0.387
H -1.831 -2.124 -0.939
H -0.397 -2.225 0.066
H -0.136 -0.971 -2.329
H 0.319 2.388 -1.804
H 0.189 -0.707 1.782
H 1.371 -0.102 0.590
H 1.077 1.032 3.138

16
transition state, 30.3 kcal/mol above the reactant
C -0.893 -1.389 -0.505
C -0.423 -0.514 -1.510
C 0.131 0.736 -1.176
O 0.635 1.499 -2.162
N -0.219 1.331 -0.050
N -0.553 0.600 1.016
C 0.571 -0.156 1.582
O 1.283 0.664 2.464
H -1.175 -0.480 0.411
H -1.709 -2.042 -0.793
H -0.175 -1.896 0.131
H -0.839 -0.553 -2.509
H 0.697 2.397 -1.813
H 0.143 -1.022 2.094
H 1.287 -0.479 0.822
H 0.632 1.121 3.005

16
product, -12.9 kcal/mol relative to the reactant
C -0.861 -1.745 -1.450
C -0.906 -0.436 -1.696
C 0.130 0.513 -1.246
O 0.710 1.178 -2.276
N 0.487 0.799 -0.059
N -0.182 0.203 1.008
C 0.604 0.208 2.217
O 0.537 1.447 2.873
H -0.538 -0.717 0.788
H -1.641 -2.404 -1.801
H -0.033 -2.192 -0.915
H -1.718 -0.012 -2.273
H 1.312 1.818 -1.877
H 0.206 -0.597 2.842
H 1.663 0.032 2.028
H -0.382 1.724 2.845

Bond lengths, start to saddle to product (Å; atoms in order): C1–H9 1.09, 1.32, 2.48; N6–H9 2.74, 1.38, 1.01